Substituent effects on [R]C#C with 1-methoxybutadiene ([4+2] cycloaddition), calculated (gas phase, electronic energies; relative to separate molecules; lowest routes found; machine-learned potential)

R = trimethylsilyl: C#C[Si](C)(C)C.C=C/C=C/OC → COC1C=CCC([Si](C)(C)C)=C1

barrier, reaction energy (kcal/mol)
R = dimethylphosphino, 23.2 ± 0.8, -50.0 ± 0.8
R = phenoxy, 23.5 ± 0.6, -66.7 ± 0.6
R = trimethylsilyl, 24.6 ± 0.8, -45.6 ± 0.8
R = H, 25.0 ± 0.3, -55.6 ± 0.3
R = ethyl, 26.0 ± 0.4, -53.0 ± 0.4
R = methyl, 26.9 ± 0.4, -54.1 ± 0.4